Lowest calculated barriers found (electronic energies, gas phase; products apart; from a machine-learned potential)

**Cl[C@]1(CBr)C[C@]1(Br)CBr**

| product | reaction energy (kcal/mol) | barrier (kcal/mol) | kind |
|---|---|---|---|
| C=C(CBr)C(Cl)(Br)CBr | -3.6 ± 0.6 | 48.0 ± 2.1 |  |
| ClC(CBr)=C(CBr)CBr | -11.3 ± 0.6 | 50.6 ± 2.2 |  |
| Cl[C@@]1(Br)C[C@@](Br)(CBr)C1 | -5.9 ± 0.6 | 58.1 ± 2.1 |  |
| C=C(Br)C(Cl)(CBr)CBr | -5.7 ± 0.6 | 63.7 ± 2.1 |  |
| Br.ClC1(CBr)C/C1=C/Br | +29.4 ± 0.7 | 66.7 ± 0.6 | loss of hydrogen bromide |
| Br/C=C1\CC1(Br)CBr.Cl | +27.0 ± 0.6 | 69.5 ± 0.7 | loss of hydrogen chloride |
| Br.ClC1(CBr)C=C1CBr | +35.9 ± 0.6 | 70.1 ± 0.6 | loss of hydrogen bromide |
| BrCC1=CC1(Br)CBr.Cl | +33.2 ± 0.6 | 73.4 ± 0.7 | loss of hydrogen chloride |